Easiest reactions found, calculated (gas phase, electronic energies; relative to separate molecules; products apart, ions in contact; closed-shell steps only; from a machine-learned potential)

From C[C@]1(CO)O[C@H]1O

| product | barrier (kcal/mol) | reaction energy (kcal/mol) |
|---|---|---|
| CC(O)(C=O)CO | 42.0 ± 0.3 | -14.5 ± 0.3 |
| C=C(C)OC=O.O | 52.7 ± 0.3 | -8.5 ± 0.3 |
| C=C(CO)C(O)O | 60.2 ± 0.3 | -6.1 ± 0.3 |
| CC(CO)C(=O)O | 60.8 ± 2.0 | -35.6 ± 0.3 |
| C/C(=C/O)C(O)O | 65.1 ± 0.3 | -12.8 ± 0.3 |
| C=O.C[C@@H]1O[C@H]1O | 91.9 ± 0.3 | +26.3 ± 0.3 |

From C1CC(C2CS2)C1.[CH2-][S+](C)C

| product | barrier (kcal/mol) | reaction energy (kcal/mol) |
|---|---|---|
| [CH2-][S+](C)CCC(S)C1CCC1 | 66.8 ± 2.2 | -19.1 ± 0.8 |
| [CH2-][S+](C)CCSCC1CCC1 | 115.0 ± 0.8 | -18.9 ± 0.8 |

From C=C=C([SiH3])C1ON=C1C

| product | barrier (kcal/mol) | reaction energy (kcal/mol) |
|---|---|---|
| C=C=C([SiH3])/C=C(\C)N=O | 33.0 ± 0.6 | +1.4 ± 0.6 |
| C=C=C([SiH3])/C=C(/C)N=O | 36.3 ± 0.6 | -1.7 ± 2.1 |
| C#C/C([SiH3])=C/O/N=C/C | 74.6 ± 0.6 | -1.0 ± 0.6 |

From CCC[Si](C)(C)NC

| product | barrier (kcal/mol) | reaction energy (kcal/mol) |
|---|---|---|
| CC[CH-][Si](C)(C)[NH2+]C | 66.2 ± 0.6 | +54.5 ± 0.6 |
| CCC.CN=[Si](C)C | 81.5 ± 0.6 | +48.3 ± 0.6 |
| C.CCC/[Si](C)=N\C | 82.2 ± 0.6 | +48.9 ± 0.6 |
| C.CCC/[Si](C)=N/C | 82.3 ± 0.6 | +48.1 ± 0.6 |
| C=CC.CN[SiH](C)C | 85.5 ± 0.6 | +31.5 ± 0.6 |
| C=N.CCC[SiH](C)C | 86.7 ± 0.6 | +42.6 ± 0.6 |
| C=[Si](C)NC.CCC | 87.6 ± 0.6 | +49.1 ± 0.6 |
| C.C=[Si](CCC)NC | 90.0 ± 0.6 | +49.3 ± 0.6 |
| CCCN[Si](C)(C)C | 117.5 ± 2.1 | -4.6 ± 0.6 |

From CC[C@H](C)[C@@H](C)C=C=O

| product | barrier (kcal/mol) | reaction energy (kcal/mol) |
|---|---|---|
| C/C=C\C.C/C=C\C=O | 63.1 ± 2.0 | +21.6 ± 0.4 |
| C[C@H]1CCC(=O)C[C@@H]1C | 65.5 ± 0.4 | -27.0 ± 0.4 |
| C/C=C\C=O.C=CCC | 69.4 ± 0.4 | +23.1 ± 0.4 |

From C=CN(O)C=C.CC1=CSCC1

| product | barrier (kcal/mol) | reaction energy (kcal/mol) |
|---|---|---|
| C=CN([O-])C=C.CC1C=[S+]CC1 | 33.5 ± 2.2 | +28.3 ± 2.2 |
| C=CN(O)[C@H](C)[C@@H]1SCCC1=C | 37.7 ± 0.9 | -20.4 ± 0.8 |